Isomers, calculated energies in eV (gas phase, electronic energies; best shapes found; machine-learned potential)

CN1CCCC1O < CN1CCCOC1 < CC1CN(C)CO1 < C=CCN(C)CO < C=[C-]C[NH+](C)CO
0.00, 0.40 ± 0.02, 0.44 ± 0.02, 0.94 ± 0.02, 3.82 ± 0.02

CC/C=C(F)/C(C)=N/C < CC/C=C(F)/C(C)=N\C < CC/C=C(F)\C(C)=N/C < CCC1C(F)=C(C)N1C < [CH2-]C1=C(F)C(CC)[NH+]1C
0.00, 0.05 ± 0.03, 0.07 ± 0.03, 0.72 ± 0.03, 2.87 ± 0.03

C=C/C(Cl)=C(/O)CC < C/C=C(O)/C(Cl)=C\C < C/C=C(O)\C(Cl)=C/C < C/C=C(/Cl)C1(O)CC1
0.00, 0.17 ± 0.02, 0.21 ± 0.02, 0.72 ± 0.02

CC([O-])C(F)(F)F < C[C-](O)C(F)(F)F < [CH2-]C(O)C(F)(F)F
0.00, 1.14 ± 0.02, 1.15 ± 0.02

CCC#CC(C)/C(C)=N/C < CCC#C[C@H](C)[C@@]1(C)CN1 < [CH2-]/[NH+]=C(/C)C(C)C#CCC < CCC#C[C@H](C)[C@@]1(C)[CH-][NH2+]1
0.00, 0.42 ± 0.03, 1.46 ± 0.03, 2.61 ± 0.03

CC[C@H](O)[C@@](N)(F)[C@@H](N)C=N < CC[C@H](O)[C@@](N)(F)/C=N/CN < CC[C@H](O)[C@@](N)(F)[C@H]1N[C@@H]1N
0.00, 0.19 ± 0.03, 0.41 ± 0.03

Cc1occ(S)c1Cl < CC1=C(Cl)C(=S)CO1 < C=C1OCC(S)=C1Cl < CC(=O)/C(Cl)=C1\CS1 < CC1=[O+]C=C([S-])C1Cl < C=C1[OH+]CC([S-])=C1Cl
0.00, 0.01 ± 0.02, 0.44 ± 0.02, 0.67 ± 0.02, 1.79 ± 0.09, 2.67 ± 0.02

CC([O-])CF < [CH2-]C(O)CF < CC(O)[CH-]F < C[C-](O)CF
0.00, 1.08 ± 0.02, 1.23 ± 0.02, 1.35 ± 0.02

C[C@]1(F)O[C@H](N)CS1 < CSC(C)(F)OC=N < C=C(F)SCC(N)O
0.00, 0.78 ± 0.02, 1.13 ± 0.02

NC(=C=O)C(=S)C=O < NC(=C=O)C(=O)C=S < NC(=C=O)[C@]12O[C@H]1S2
0.00, 0.21 ± 0.02, 2.84 ± 0.02